Hydrogen shift: 10 computed examples (gas phase, electronic energies; closed-shell steps only; machine-learned potential)

barrier, reaction energy in kcal/mol
CN1CC[C@@H]([SiH3])[C@H]1C(=O)Cl | C[NH+]1CC[C-]([SiH3])C1C(=O)Cl | 63.8 ± 0.7 | 47.7 ± 0.8
C=C(C)C1=C(SCC)OCO1 | C=C(C)[C-]1[O+]=COC1SCC | 69.6 ± 0.8 | 40.4 ± 2.1
C[C@@H]1C[C@@H](C)O[C@@](C)(N)N1 | C[C@@H]1[CH-][C@@H](C)O[C@@](C)(N)[NH2+]1 | 73.3 ± 0.7 | 69.0 ± 0.7
C=NC1=NNCCN1C | C=NC1=N[NH2+]C[CH-]N1C | 73.5 ± 0.6 | 57.3 ± 0.7
C=NC1CC=NO1 | C=NC1C=C[N-][OH+]1 | 74.0 ± 0.5 | 56.5 ± 0.5
CC1CNCNC1(C)C | C[C-]1CNC[NH2+]C1(C)C | 76.1 ± 0.6 | 72.6 ± 0.6
N[C@@H]1C=CC[C@H]2NCN[C@H]12 | N[C@@H]1C=CC[C-]2NC[NH2+][C@@H]21 | 79.0 ± 0.7 | 65.1 ± 0.7
C=C1CNC(CC)=NN1 | C=C1[CH-]NC(CC)=N[NH2+]1 | 80.4 ± 0.7 | 52.1 ± 0.6
C[C@@H]1CO[C@](S)(C(C)(C)C)N1 | C[C@@H]1[CH-]O[C@](S)(C(C)(C)C)[NH2+]1 | 82.1 ± 0.8 | 74.8 ± 0.8
C=C1CCCN1C(F)CO | C=C1[CH-]CC[NH+]1C(F)CO | 88.6 ± 0.7 | 56.5 ± 0.7